Computed reactions, easiest found (gas phase, no zero-point energy; closed-shell steps only; machine-learned potential)

Reactant: CC1(C)CN1CP
Product: CC(C)/C=N\CP
Barrier: 61.4 ± 0.5 kcal/mol
Reaction energy: -12.8 ± 0.5 kcal/mol

Reactant: CC1(C)CN1CP
Product: CC(C)(C)N1CP1
Barrier: 63.2 ± 2.1 kcal/mol
Reaction energy: -14.6 ± 0.5 kcal/mol

Reactant: CC1(C)CN1CP
Product: C=C(C)CNCP
Barrier: 67.4 ± 0.5 kcal/mol
Reaction energy: -7.7 ± 0.5 kcal/mol